Calculated start, saddle point and product (gas phase, no zero-point energy; ±0.7 kcal/mol)

CC(C)C(=O)C(N)(F)CN → CC(C)C(=O)C(=N)CN.F (loss of hydrogen fluoride)

Reactant (Å):
C 1.38 0.72 -1.38
C 1.15 0.46 0.12
C 2.47 0.44 0.87
C 0.44 -0.86 0.28
O 1.04 -1.89 0.48
C -1.10 -0.95 0.11
N -1.54 -2.12 0.72
F -1.29 -0.98 -1.31
C -1.93 0.23 0.60
N -1.78 1.41 -0.23
H 1.99 -0.07 -1.81
H 1.91 1.67 -1.50
H 0.44 0.78 -1.92
H 0.50 1.25 0.49
H 2.32 0.25 1.93
H 2.97 1.41 0.76
H 3.13 -0.33 0.48
H -0.90 -2.89 0.56
H -2.49 -2.36 0.46
H -2.97 -0.13 0.67
H -1.61 0.46 1.62
H -2.33 2.17 0.14
H -2.13 1.22 -1.16

Transition state (Å), 39 kcal/mol above it:
C 1.56 1.04 -1.13
C 1.20 0.53 0.27
C 2.45 0.31 1.11
C 0.47 -0.79 0.16
O 1.03 -1.83 -0.07
C -1.04 -0.88 0.41
N -1.44 -2.07 0.70
F -2.48 -1.39 -1.37
C -1.93 0.31 0.47
N -1.78 1.02 -0.78
H 2.19 0.31 -1.64
H 2.12 1.97 -1.03
H 0.67 1.23 -1.71
H 0.54 1.25 0.74
H 2.22 -0.08 2.10
H 2.98 1.26 1.24
H 3.12 -0.39 0.62
H -0.76 -2.81 0.57
H -2.42 -2.25 0.50
H -2.94 -0.03 0.70
H -1.57 0.92 1.30
H -2.31 1.88 -0.76
H -2.18 0.36 -1.46

Product (Å), at +2 kcal/mol:
C 1.73 0.89 -1.15
C 1.31 0.54 0.28
C 2.52 0.49 1.21
C 0.62 -0.81 0.24
O 1.25 -1.84 0.15
C -0.91 -0.92 0.28
N -1.44 -2.06 0.08
F -4.02 -1.99 -0.35
C -1.78 0.28 0.51
N -1.74 1.11 -0.70
H 2.43 0.14 -1.52
H 2.22 1.86 -1.15
H 0.86 0.94 -1.81
H 0.60 1.29 0.62
H 2.23 0.24 2.23
H 3.01 1.45 1.22
H 3.22 -0.27 0.87
H -0.71 -2.76 -0.07
H -3.10 -2.14 -0.17
H -2.78 -0.07 0.78
H -1.38 0.87 1.34
H -2.19 2.00 -0.52
H -2.28 0.65 -1.42

Bond lengths, start to saddle to product (Å; atoms in order): C6-F8 1.43, 2.34, 3.35; N7-H19 1.01, 1.02, 1.68; F8-H19 2.55, 2.06, 0.95